Calculated reactions (electronic energies, gas phase; products apart; from a machine-learned potential, ±0.03 eV)

reactant: CNC1=C([SiH3])[CH:1](F)[CH2:2][CH2:3][O:4]1
product: CNC(/C([SiH3])=[CH:1]/F)=[O:4].[CH2:2]=[CH2:3]
bonds: broken C1–C2, C3–O4
barrier: 2.16 eV
reaction energy: 0.91 eV

reactant: C[NH:1]C1=[C:2]([SiH3])C(F)CCO1
product: C/[N:1]=C1\OCC[C@H](F)[C@H:2]1[SiH3]
bonds: broken N1–H3; formed C2–H3
barrier: 2.39 eV
reaction energy: 0.01 eV

reactant: C[NH:1][C:2]1=C([SiH3])C(F)CC[O:3]1
product: C[N:1]=[C:2]=C([SiH3])C(F)CC[OH:3]
bonds: broken N1–H4, C2–O3; formed O3–H4
barrier: 2.63 eV
reaction energy: 1.00 eV

reactant: CNC1=[C:1]([SiH3])C(F)[CH2:2][CH2:3][O:4]1
product: CNC([C@H:1]([SiH3])[C@@H](F)[CH:2]=[CH2:3])=[O:4]
bonds: broken C2–H5, C3–O4; formed C1–H5
barrier: 3.02 eV
reaction energy: -0.21 eV